Computed activation energies (gas phase, electronic energies; relative to separate molecules; closed-shell steps only)

C=C=C(Cl)C(=S)C#CC
- C#C/C(Cl)=C(/S)C#CC: barrier 268 ± 3 kJ/mol
CC1CCCN(C(=O)Cl)C1
- CC(CCCCl)CN=C=O: barrier 349 ± 3 kJ/mol
- CC1C=NCCC1.O=CCl: barrier 393 ± 3 kJ/mol
- C=C(C)CCCNC(=O)Cl: barrier 400 ± 3 kJ/mol
- CC1CCC=NC1.O=CCl: barrier 402 ± 3 kJ/mol
- CC(C)CC/C=N/C(=O)Cl: barrier 444 ± 9 kJ/mol
C=C=C(N)C(C)(Cl)/N=C\O
- C=CC(=[NH2+])C(C)(Cl)/N=C\[O-]: barrier 75 ± 3 kJ/mol
C=C(ONC)/C(Br)=C\C
- C/C=C(/Br)C(C)=O.C=N: barrier 117 ± 3 kJ/mol
C=C(C[C@H](N)[SiH3])[C@H](C)N
- C[C@@]1(N)C[C@H]1C[C@H](N)[SiH3]: barrier 295 ± 3 kJ/mol
- C=CC(=C)CC(N)[SiH3].N: barrier 309 ± 3 kJ/mol
CC1(C)CC1(C)CCl
- CC1(C)CC(C)(Cl)C1: barrier 241 ± 2 kJ/mol
- C=C(CCl)C(C)(C)C: barrier 323 ± 9 kJ/mol
CC(=N)C(P)S
- CC(=N)C1[PH3]S1: barrier 178 ± 2 kJ/mol
- CC(=N)C=P.S: barrier 254 ± 2 kJ/mol
- CC(=N)C=[PH2]S: barrier 255 ± 9 kJ/mol
- C=C(N)C(P)S: barrier 286 ± 2 kJ/mol
- C/C(N)=C(/P)S: barrier 348 ± 2 kJ/mol
- CC#N.PCS: barrier 400 ± 2 kJ/mol
OC(CCl)N=S.OC1OC=NP1
- O[C@H](CCl)NS[C@H]1N=P[C@H](O)O1: barrier 20 ± 9 kJ/mol
- O[C@H](CCl)NS[C@@H]1N=P[C@H](O)O1: barrier 24 ± 9 kJ/mol
- O/C(CCl)=N\SN1COC(O)P1: barrier 77 ± 9 kJ/mol
C[C@]1(/C=C\O)CC[C@@H]1F
- CCC(F)/C(C)=C/C=O: barrier 206 ± 3 kJ/mol
- C/C(=C\C=O)CCCF: barrier 211 ± 3 kJ/mol
C=CSCCC(=C=NC)SC
- C=CC(=C=NC)SC.CC=S: barrier 185 ± 3 kJ/mol
- C=CSCCC(C)(C#N)SC: barrier 207 ± 9 kJ/mol
- C=CSCCC=C=NC.C=S: barrier 301 ± 3 kJ/mol
CNOC(C)O
- C=N.CC(O)O: barrier 259 ± 2 kJ/mol
- C=N.CC=O.O: barrier 307 ± 2 kJ/mol
- C=CONC.O: barrier 338 ± 2 kJ/mol
CCC(C)(O)N=C(C)C
- C/C(O)=N/C(C)C.C=C: barrier 255 ± 3 kJ/mol
- C=C(C)NC(C)(O)CC: barrier 283 ± 3 kJ/mol
- C/C=C(/C)N=C(C)C.O: barrier 285 ± 3 kJ/mol
- CC(C)=N.CCC(C)=O: barrier 307 ± 3 kJ/mol
- CC.CC(=O)N=C(C)C: barrier 349 ± 3 kJ/mol
- C.CCC(=O)N=C(C)C: barrier 354 ± 3 kJ/mol
- CC1(C)CCC(C)(O)N1: barrier 406 ± 3 kJ/mol